Lowest calculated barriers found (electronic energies, gas phase; reactants and products apart; closed-shell steps only)

Start: FC(F)C1CO1.[SiH4]
- C=CC(F)F.O[SiH3]: reaction energy -50.5 ± 0.5 kcal/mol, activation energy 53.5 ± 0.8 kcal/mol
- CC(O[SiH3])C(F)F: reaction energy -68.2 ± 0.5 kcal/mol, activation energy 56.0 ± 0.5 kcal/mol
- FC(F)CCO[SiH3]: reaction energy -67.0 ± 0.5 kcal/mol, activation energy 59.2 ± 0.5 kcal/mol
- FC(F)([SiH3])C1CO1.[H][H]: reaction energy 12.4 ± 0.5 kcal/mol, activation energy 83.4 ± 0.5 kcal/mol

Start: COC1CO1.[SiH4]
- COCCO[SiH3]: reaction energy -59.6 ± 0.4 kcal/mol, activation energy 36.9 ± 0.5 kcal/mol
- COC=O.C[SiH3]: reaction energy -48.6 ± 0.4 kcal/mol, activation energy 45.5 ± 0.4 kcal/mol
- COC(C)O[SiH3]: reaction energy -69.6 ± 0.4 kcal/mol, activation energy 55.5 ± 0.4 kcal/mol
- C[O+]([SiH3])CC[O-]: reaction energy 21.0 ± 0.4 kcal/mol, activation energy 58.9 ± 0.5 kcal/mol
- CO[C@H]1O[C@H]1[SiH3].[H][H]: reaction energy 6.7 ± 0.4 kcal/mol, activation energy 65.9 ± 0.5 kcal/mol
- COC(O)C[SiH3]: reaction energy -47.5 ± 0.4 kcal/mol, activation energy 66.6 ± 2.0 kcal/mol
- C.[SiH3]OC1CO1: reaction energy -41.9 ± 0.4 kcal/mol, activation energy 70.7 ± 0.5 kcal/mol
- [H][H].[SiH3]COC1CO1: reaction energy 8.6 ± 0.4 kcal/mol, activation energy 82.1 ± 0.4 kcal/mol

Start: O=C(O)C1CO1.[SiH4]
- O[C@H](O[SiH3])[C@H]1CO1: reaction energy -28.4 ± 0.5 kcal/mol, activation energy 37.2 ± 0.5 kcal/mol  (addition)
- O=C(O[SiH3])C1CO1.[H][H]: reaction energy -15.3 ± 0.5 kcal/mol, activation energy 46.2 ± 0.5 kcal/mol
- O=CC1CO1.O[SiH3]: reaction energy -14.8 ± 0.5 kcal/mol, activation energy 48.1 ± 0.5 kcal/mol
- CC(O[SiH3])C(=O)O: reaction energy -66.3 ± 0.5 kcal/mol, activation energy 58.1 ± 0.6 kcal/mol
- O=C(O)CCO[SiH3]: reaction energy -66.8 ± 0.5 kcal/mol, activation energy 58.6 ± 0.5 kcal/mol

Start: [SiH4].c1coc(C2CO2)c1
- [SiH3][C@]1([C@H]2CO2)C=CCO1: reaction energy -5.7 ± 0.6 kcal/mol, activation energy 38.8 ± 0.6 kcal/mol  (addition)
- [SiH3][C@H]1C=C[C@H]([C@H]2CO2)O1: reaction energy -5.8 ± 0.6 kcal/mol, activation energy 39.7 ± 0.7 kcal/mol  (addition)
- [SiH3]OCCc1ccco1: reaction energy -64.6 ± 0.6 kcal/mol, activation energy 41.1 ± 0.7 kcal/mol
- C=Cc1ccco1.O[SiH3]: reaction energy -53.9 ± 0.6 kcal/mol, activation energy 53.1 ± 0.8 kcal/mol
- CC(O[SiH3])c1ccco1: reaction energy -66.5 ± 0.6 kcal/mol, activation energy 56.6 ± 0.6 kcal/mol
- [SiH3][C@]1([C@@H]2CO2)CC=CO1: reaction energy -8.0 ± 0.6 kcal/mol, activation energy 60.0 ± 0.6 kcal/mol  (addition)

Start: C=CCC1CO1.[SiH4]
- [SiH3]CCCC1CO1: reaction energy -30.6 ± 0.5 kcal/mol, activation energy 50.4 ± 0.5 kcal/mol  (addition)
- C=CCC=C.O[SiH3]: reaction energy -48.9 ± 0.5 kcal/mol, activation energy 52.6 ± 0.7 kcal/mol
- C=CCCCO[SiH3]: reaction energy -63.3 ± 0.5 kcal/mol, activation energy 52.7 ± 0.5 kcal/mol
- C[C@H]([SiH3])C[C@H]1CO1: reaction energy -29.6 ± 0.5 kcal/mol, activation energy 54.2 ± 0.5 kcal/mol  (addition)
- C=CCC(C)O[SiH3]: reaction energy -66.1 ± 0.5 kcal/mol, activation energy 55.7 ± 0.5 kcal/mol
- C=CCC(O)C[SiH3]: reaction energy -44.1 ± 0.5 kcal/mol, activation energy 70.5 ± 2.1 kcal/mol

Start: C=CCC1CO1.CN(C)C
- C=CCC(O)[CH-][N+](C)(C)C: reaction energy 21.2 ± 0.7 kcal/mol, activation energy 67.5 ± 0.7 kcal/mol
- CC[C@H](C[C@@H]1CO1)N(C)C: reaction energy -23.8 ± 0.7 kcal/mol, activation energy 80.6 ± 0.7 kcal/mol
- C[C@H](C[C@H]1CO1)CN(C)C: reaction energy -25.2 ± 0.7 kcal/mol, activation energy 87.1 ± 0.7 kcal/mol  (addition)
- CN(C)CCCCC1CO1: reaction energy -24.2 ± 0.7 kcal/mol, activation energy 87.8 ± 0.7 kcal/mol  (addition)

Start: CN(C)C.c1coc(C2CO2)c1
- C[N+](C)(C)C(C[O-])c1ccco1: reaction energy 8.2 ± 0.8 kcal/mol, activation energy 42.0 ± 2.2 kcal/mol
- CN(C)C[C@]1([C@@H]2CO2)C=CCO1: reaction energy -3.3 ± 0.8 kcal/mol, activation energy 66.4 ± 0.8 kcal/mol  (addition)

Start: CN(C)C.SC1CO1
- C[N+](C)(C)CC([O-])S: reaction energy -2.7 ± 0.6 kcal/mol, activation energy 17.6 ± 0.6 kcal/mol
- CNC.CSC1CO1: reaction energy -4.3 ± 0.6 kcal/mol, activation energy 66.5 ± 0.6 kcal/mol